Loss of methane, calculated reaction energy (electronic energies, gas phase; products apart; closed-shell steps only; ±0.6 kcal/mol)

reaction energy in kcal/mol
C/C=N/C(O)(O)C(C)C>>C.CC1CC=NC1(O)O  3.3
C=C(CC(C)O)S/C(C)=C\C>>C.C=C(CC=O)S/C(C)=C\C  11.9
COC(Cl)[SiH2]/C=C(/C)O>>C.COC(Cl)[SiH2]C=C=O  12.3
CC(=O)/C(C)=C(/C)CO>>C.CC(=C=O)/C(C)=C/O  22.5
CNCOOP(C)O>>C.CNCOOP=O  8.2
C=C(O)B(C)O>>C.C=C(O)B=O  18.0
CC(N)C(N)=C=N>>C.N#C/C(N)=C/N  -16.1
C=C(O)B(C)O>>C.C=C1OB1O  23.9
C=C/C(C)=C(C)\C(C)=N\O>>C.C=C/C(C)=C(/C)C#[N+][O-]  25.7
CC(N)/C=C(\CO)NCO>>C.N/C=C/C(=C/O)NCO  13.0